Calculated reaction energies (gas phase, electronic energies; relative to separate molecules; ±3 kJ/mol)

Start: CC(N)C=S.O=C=NC(S)S

| product | reaction energy (kJ/mol) |
|---|---|
| C[C@@H](N)[C@H](S)C(=O)N=C(S)S | -99 |